Computed reactions, easiest found (gas phase, electronic energies; relative to separate molecules; products apart, ions in contact; closed-shell steps only; from a machine-learned potential, ±3 kJ/mol)

reactant: CC(Cl)N(C)CO
product: C=CN(C)CO.Cl
reaction energy: +88 kJ/mol
barrier: 115 kJ/mol

reactant: CC(Cl)N(C)CO
product: C=O.CNC(C)Cl
reaction energy: +81 kJ/mol
barrier: 193 kJ/mol

reactant: CC(Cl)N(C)CO
product: C/C=N/C.OCCl
reaction energy: +89 kJ/mol
barrier: 282 kJ/mol

reactant: CC(Cl)N(C)CO
product: C=C[NH+](C)CO.[Cl-]
reaction energy: +107 kJ/mol
barrier: 322 kJ/mol

reactant: CCO[C@@](C)(SC)[C@@H](N)ON
product: CCOC(C)(C=N)SC.[NH3+][O-]
reaction energy: +181 kJ/mol
barrier: 161 kJ/mol

reactant: CCO[C@@](C)(SC)[C@@H](N)ON
product: CCOC(C)(C=N)SC.NO
reaction energy: +78 kJ/mol
barrier: 252 kJ/mol

reactant: CCO[C@@](C)(SC)[C@@H](N)ON
product: CCO/C(C)=C(\N)ON.CS
reaction energy: +91 kJ/mol
barrier: 257 kJ/mol

reactant: CCO[C@@](C)(SC)[C@@H](N)ON
product: C=C(SC)C(N)ON.CCO
reaction energy: +75 kJ/mol
barrier: 288 kJ/mol

reactant: C=N/C(CC)=C(\C)CC
product: CC/C(=N/C)C1(C)CC1
reaction energy: +22 kJ/mol
barrier: 302 kJ/mol

reactant: C=N/C(CC)=C(\C)CC
product: CCC1=NCCC1CC
reaction energy: -100 kJ/mol
barrier: 320 kJ/mol

reactant: C/C(Cl)=[O+]/C(C)(C)C
product: C/C(Cl)=[O+]/CC(C)C
reaction energy: +24 kJ/mol
barrier: 103 kJ/mol

reactant: C/C(Cl)=[O+]/C(C)(C)C
product: CC(C)=[O+]C(C)(C)Cl
reaction energy: -5 kJ/mol
barrier: 253 kJ/mol

reactant: C/C(Cl)=[O+]/C(C)(C)C
product: C=C(Cl)[OH+]C(C)(C)C
reaction energy: +105 kJ/mol
barrier: 301 kJ/mol

reactant: C/C=C(\Cl)C#CCl
product: CC=C=C=C(Cl)Cl
reaction energy: +23 kJ/mol
barrier: 262 kJ/mol

reactant: C/C=C(\Cl)C#CCl
product: C=CC(Cl)=C=CCl
reaction energy: -15 kJ/mol
barrier: 313 kJ/mol

reactant: C/C=C(\O)N=O.CCCC1=NN1
product: CCCC1=N[NH+]1C(C)/C(O)=N/[O-]
reaction energy: +26 kJ/mol
barrier: 47 kJ/mol

reactant: C=C=C(O)[SiH3].O=CC(F)(F)Cl
product: C=C(C(=O)[SiH3])C(O)C(F)(F)Cl
reaction energy: -172 kJ/mol
barrier: 50 kJ/mol

reactant: C=C=C(O)[SiH3].O=CC(F)(F)Cl
product: C=C(C(O)=[SiH2])C(O)C(F)(F)Cl
reaction energy: -59 kJ/mol
barrier: 97 kJ/mol

reactant: C=C=C(O)[SiH3].O=CC(F)(F)Cl
product: OC#CCC(O[SiH3])C(F)(F)Cl
reaction energy: -154 kJ/mol
barrier: 112 kJ/mol

reactant: C=C=C(O)[SiH3].O=CC(F)(F)Cl
product: C#C[C@@](O)([SiH3])[C@H](O)C(F)(F)Cl
reaction energy: -64 kJ/mol
barrier: 129 kJ/mol

reactant: C=C=C(O)[SiH3].O=CC(F)(F)Cl
product: C=C=C([SiH3])OC(O)C(F)(F)Cl
reaction energy: -76 kJ/mol
barrier: 137 kJ/mol

reactant: C=C=C(O)[SiH3].O=CC(F)(F)Cl
product: C=C=C(O)C(O[SiH3])C(F)(F)Cl
reaction energy: -177 kJ/mol
barrier: 168 kJ/mol

reactant: NPC[NH2+]S/N=C\[S-]
product: NPCNS1=NC1S
reaction energy: +110 kJ/mol
barrier: 162 kJ/mol